Lowest calculated barriers found (gas phase, no zero-point energy; reactants and products apart; closed-shell steps only; from a machine-learned potential)

Reactant: CC=C=CBr
Product: Br.C#CC=C
Barrier: 215 ± 2 kJ/mol
Reaction energy: 79 ± 2 kJ/mol

Reactant: CC=C=CBr
Product: C#CC(C)Br
Barrier: 217 ± 8 kJ/mol
Reaction energy: 2 ± 1 kJ/mol

Reactant: CC=C=CBr
Product: CC1C=C1Br
Barrier: 267 ± 9 kJ/mol
Reaction energy: 86 ± 2 kJ/mol

Reactant: CC=C=CBr
Product: C=C/C=C/Br
Barrier: 298 ± 1 kJ/mol
Reaction energy: -59 ± 1 kJ/mol

Reactant: CC=C=CBr
Product: C=CC#CBr.[H][H]
Barrier: 344 ± 2 kJ/mol
Reaction energy: 174 ± 2 kJ/mol

* * *

Reactant: CC(=O)/C=C(/O)S
Product: C/C(O)=C/C(O)=S
Barrier: 4 ± 2 kJ/mol
Reaction energy: -52 ± 2 kJ/mol

Reactant: CC(=O)/C=C(/O)S
Product: CC(=O)C=C=S.O
Barrier: 193 ± 2 kJ/mol
Reaction energy: 75 ± 2 kJ/mol

Reactant: CC(=O)/C=C(/O)S
Product: CC(=O)CC(=O)S
Barrier: 232 ± 2 kJ/mol
Reaction energy: -39 ± 2 kJ/mol

Reactant: CC(=O)/C=C(/O)S
Product: C=C(O)/C=C(/O)S
Barrier: 291 ± 2 kJ/mol
Reaction energy: 71 ± 2 kJ/mol

* * *

Reactant: C=C(C(O)=S)N(O)CCO
Product: C=C(C(=O)S)N(O)CCO
Barrier: 125 ± 3 kJ/mol
Reaction energy: -6 ± 3 kJ/mol

Reactant: C=C(C(O)=S)N(O)CCO
Product: C/C(C(=O)[S-])=[N+](/O)CCO
Barrier: 126 ± 3 kJ/mol
Reaction energy: -8 ± 3 kJ/mol

Reactant: C=C(C(O)=S)N(O)CCO
Product: C/C(C(O)=S)=[N+](\[O-])CCO
Barrier: 141 ± 3 kJ/mol
Reaction energy: -30 ± 3 kJ/mol

Reactant: C=C(C(O)=S)N(O)CCO
Product: C/C(=N\O)C(O)=S.C=CO
Barrier: 229 ± 3 kJ/mol
Reaction energy: 12 ± 3 kJ/mol

Reactant: C=C(C(O)=S)N(O)CCO
Product: OC(=S)C1COCCN1O
Barrier: 236 ± 3 kJ/mol
Reaction energy: -39 ± 3 kJ/mol

Reactant: C=C(C(O)=S)N(O)CCO
Product: O/C(S)=C1/CC(O)CN1O
Barrier: 349 ± 3 kJ/mol
Reaction energy: -14 ± 3 kJ/mol

* * *

Reactant: CCC/C(CO)=C(\F)CN
Product: C=C(F)/C(=C\O)CCC.N
Barrier: 252 ± 3 kJ/mol
Reaction energy: 32 ± 3 kJ/mol

Reactant: CCC/C(CO)=C(\F)CN
Product: CCC[C@@]1(CO)[C@H](F)[C@@H]1N
Barrier: 299 ± 3 kJ/mol
Reaction energy: 54 ± 3 kJ/mol

Reactant: CCC/C(CO)=C(\F)CN
Product: C=C(CCC)/C(F)=C/N.O
Barrier: 317 ± 3 kJ/mol
Reaction energy: 19 ± 3 kJ/mol

Reactant: CCC/C(CO)=C(\F)CN
Product: CCC[C@@]1([C@@H](F)CN)CO1
Barrier: 320 ± 3 kJ/mol
Reaction energy: 45 ± 3 kJ/mol

Reactant: CCC/C(CO)=C(\F)CN
Product: CCC[C@@H](CO)[C@]1(F)CN1
Barrier: 355 ± 3 kJ/mol
Reaction energy: 32 ± 3 kJ/mol

* * *

Reactant: C=C(C)CC=C=C[SiH3]
Product: C[C@@]12C/C(=C\[SiH3])[C@@H]1C2
Barrier: 157 ± 2 kJ/mol
Reaction energy: 3 ± 2 kJ/mol

Reactant: C=C(C)CC=C=C[SiH3]
Product: C#CC([SiH3])CC(=C)C
Barrier: 158 ± 2 kJ/mol
Reaction energy: 22 ± 2 kJ/mol

Reactant: C=C(C)CC=C=C[SiH3]
Product: C=C(C)C/C=C\C=[SiH2]
Barrier: 237 ± 2 kJ/mol
Reaction energy: 27 ± 2 kJ/mol

* * *

Reactant: CO/C=C\[SiH3].O=C1CCNN1
Product: COC(C[SiH3])OC1=NNCC1
Barrier: 109 ± 3 kJ/mol
Reaction energy: -51 ± 3 kJ/mol

Reactant: CO/C=C\[SiH3].O=C1CCNN1
Product: CO/C=C\[SiH2]OC1CCNN1
Barrier: 157 ± 3 kJ/mol
Reaction energy: -126 ± 3 kJ/mol

Reactant: CO/C=C\[SiH3].O=C1CCNN1
Product: CO/C=C\[SiH3].OC1=NNCC1
Barrier: 183 ± 3 kJ/mol
Reaction energy: 30 ± 3 kJ/mol

Reactant: CO/C=C\[SiH3].O=C1CCNN1
Product: COC(C[SiH3])N1CCC(=O)N1
Barrier: 184 ± 3 kJ/mol
Reaction energy: -93 ± 3 kJ/mol

Reactant: CO/C=C\[SiH3].O=C1CCNN1
Product: CO[C@@H](C=[SiH2])O[C@H]1CCNN1
Barrier: 227 ± 3 kJ/mol
Reaction energy: 103 ± 3 kJ/mol

* * *

Reactant: C[C@@H]1[C@@H](O)[C@@]1(C)F
Product: CCC(C)(F)C=O
Barrier: 231 ± 2 kJ/mol
Reaction energy: -89 ± 2 kJ/mol

Reactant: C[C@@H]1[C@@H](O)[C@@]1(C)F
Product: C=CC(C)(F)CO
Barrier: 257 ± 2 kJ/mol
Reaction energy: -44 ± 2 kJ/mol

Reactant: C[C@@H]1[C@@H](O)[C@@]1(C)F
Product: C=C1[C@H](C)[C@H]1O.F
Barrier: 267 ± 2 kJ/mol
Reaction energy: 104 ± 2 kJ/mol

Reactant: C[C@@H]1[C@@H](O)[C@@]1(C)F
Product: C/C(F)=C/C(C)O
Barrier: 285 ± 9 kJ/mol
Reaction energy: -54 ± 2 kJ/mol

Reactant: C[C@@H]1[C@@H](O)[C@@]1(C)F
Product: CC1=C(C)C1O.F
Barrier: 287 ± 2 kJ/mol
Reaction energy: 110 ± 2 kJ/mol

Reactant: C[C@@H]1[C@@H](O)[C@@]1(C)F
Product: CC1=CC1(C)F.O
Barrier: 311 ± 2 kJ/mol
Reaction energy: 102 ± 2 kJ/mol

* * *

Reactant: CCC[C@@H]1[SiH2]OC[C@H]1O
Product: CCCC1=CCO[SiH2]1.O
Barrier: 271 ± 3 kJ/mol
Reaction energy: 32 ± 3 kJ/mol

Reactant: CCC[C@@H]1[SiH2]OC[C@H]1O
Product: CCCC1C=CO[SiH2]1.O
Barrier: 317 ± 3 kJ/mol
Reaction energy: 40 ± 3 kJ/mol

Reactant: CCC[C@@H]1[SiH2]OC[C@H]1O
Product: CCC[C@H]([SiH3])[C@H](O)C=O
Barrier: 341 ± 3 kJ/mol
Reaction energy: 140 ± 3 kJ/mol

Reactant: CCC[C@@H]1[SiH2]OC[C@H]1O
Product: CCCC[SiH2]OCC=O
Barrier: 346 ± 3 kJ/mol
Reaction energy: 29 ± 3 kJ/mol

Reactant: CCC[C@@H]1[SiH2]OC[C@H]1O
Product: CCCC(C=O)[SiH2]OC
Barrier: 369 ± 3 kJ/mol
Reaction energy: 20 ± 3 kJ/mol

Reactant: CCC[C@@H]1[SiH2]OC[C@H]1O
Product: CCC[C@H]([SiH]=O)[C@@H](C)O
Barrier: 373 ± 3 kJ/mol
Reaction energy: 54 ± 3 kJ/mol